Calculated reaction path (electronic energies, gas phase; from a machine-learned potential, ±0.4 kcal/mol)

NSC1=CP1Cl → NSC1=PC1Cl ([1,3] shift of a group)

Reactant (Å):
N 0.9 -0.5 1.7
S -0.7 -0.4 1.3
C -0.6 0.4 -0.2
C -1.2 1.0 -1.2
P 0.5 0.9 -1.5
Cl 0.8 -0.9 -2.6
H 1.2 -1.5 1.8
H 1.2 -0.0 2.6
H -2.2 1.2 -1.6

Transition state (Å), 42.1 kcal/mol above it:
N 1.0 -0.4 1.9
S -0.6 -0.4 1.3
C -0.3 0.5 -0.2
C -1.0 0.7 -1.4
P 0.7 1.1 -1.4
Cl -0.4 -1.1 -2.8
H 1.4 -1.3 1.9
H 1.1 0.1 2.8
H -1.9 0.9 -1.8

Product (Å), at 17.3 kcal/mol:
N 1.0 -0.3 1.9
S -0.4 -0.6 1.1
C -0.1 0.3 -0.4
C -0.9 0.4 -1.6
P 0.8 1.1 -1.4
Cl -1.1 -1.0 -2.6
H 1.5 -1.2 2.1
H 0.9 0.2 2.8
H -1.7 1.1 -1.7

Bond lengths, start to saddle to product (Å; atoms in order): P5-Cl6 2.11, 2.81, 3.17; C4-Cl6 3.10, 2.38, 1.79